Reactions found by calculation (electronic energies, gas phase; products apart; machine-learned potential, ±0.6 kcal/mol)

CC(C)=[C:1]([OH:2])[NH:3]C(F)=[S:4] → CC(C)=[C:1]=[O:2].FC(=[NH:3])[SH:4] (fragmentation): broken C1–N3, O2–H5; formed S4–H5; activation energy 34.9 kcal/mol; ΔE = 27.5 kcal/mol

CC(C)=[C:1]([OH:2])[NH:3][C:4](=S)[F:5] → CC(C)=[C:1]=[O:2].S=[C:4]=[NH:3].[FH:5] (fragmentation): broken C1–N3, O2–H6, C4–F5; formed F5–H6; activation energy 42.7 kcal/mol; ΔE = 25.0 kcal/mol

CC(C)=C(O)[NH:1][C:2](=S)[F:3] → CC(C)=C(O)[N:1]=[C:2]=S.[FH:3] (loss of hydrogen fluoride): broken N1–H4, C2–F3; formed F3–H4; activation energy 45.9 kcal/mol; ΔE = 7.2 kcal/mol

CC(C)=[C:1]([OH:2])[NH:3]C(F)=S → CC(C)=[C:1]=[N:3]C(F)=S.[OH2:2] (loss of water): broken C1–O2, N3–H4; formed O2–H4; activation energy 61.1 kcal/mol; ΔE = 34.0 kcal/mol

CC(=C(N[C:3](F)=[S:4])[OH:2])[CH3:1] → CC(C(N[CH:3](F)[SH:4])=[O:2])=[CH2:1] (rearrangement): broken C1–H5, O2–H6; formed C3–H5, S4–H6; activation energy 64.1 kcal/mol; ΔE = -3.3 kcal/mol